Easiest reactions found, calculated (gas phase, electronic energies; reactants and products apart; closed-shell steps only; from a machine-learned potential)

From CCC(=N)/C(C#CO)=C(/C)S

| product | barrier (eV) | reaction energy (eV) |
|---|---|---|
| CCC(=[NH2+])/C(C#C[O-])=C(/C)S | 1.09 ± 0.03 | 0.05 ± 0.03 |

From C=C(C)C#CCCCF

| product | barrier (eV) | reaction energy (eV) |
|---|---|---|
| CC(C)=C=C=CCCF | 3.10 ± 0.03 | 0.36 ± 0.03 |
| CC(C)=C=C1CC1CF | 3.44 ± 0.03 | 0.76 ± 0.03 |
| C[C@@H]1C#CCC[C@H](F)C1 | 5.21 ± 0.03 | 0.44 ± 0.03 |

From C/C=C/C(C)C.S=C1NCC1Cl

| product | barrier (eV) | reaction energy (eV) |
|---|---|---|
| CC[C@@H](SC1=NC[C@H]1Cl)C(C)C | 1.34 ± 0.04 | -0.56 ± 0.04 |
| CC(C)C[C@@H](C)N1C[C@H](Cl)C1=S | 2.29 ± 0.04 | -1.10 ± 0.04 |

From C=CCN(C)C(=S)C(C)Cl

| product | barrier (eV) | reaction energy (eV) |
|---|---|---|
| C=CCS/C(=N/C)C(C)Cl | 1.66 ± 0.03 | 0.29 ± 0.03 |
| C=CCN(C)/C(S)=C(/C)Cl | 2.45 ± 0.03 | 0.81 ± 0.03 |
| C=CCN(C)C(=S)C=C.Cl | 2.47 ± 0.03 | 0.74 ± 0.03 |
| C=CC.C=NC(=S)C(C)Cl | 2.66 ± 0.03 | 1.04 ± 0.03 |
| C[C@@H](Cl)[C@@]1(S)C=CCN1C | 3.17 ± 0.03 | -0.02 ± 0.03 |
| C[C@@H]1CN(C)C(=S)[C@@]1(C)Cl | 3.52 ± 0.03 | -1.25 ± 0.03 |

From CCCN(C)C(=C=O)CC

| product | barrier (eV) | reaction energy (eV) |
|---|---|---|
| CCC1=[N+](C)C[C@@H](C)[C@H]1[O-] | 2.28 ± 0.09 | 0.50 ± 0.03 |
| C=CC.CC/C(C=O)=N/C | 2.42 ± 0.03 | 0.47 ± 0.03 |
| C=C.CCCN(C)C#CO | 2.95 ± 0.03 | 2.41 ± 0.03 |
| CCC/N=C(/CC)C(C)=O | 3.08 ± 0.09 | -0.91 ± 0.03 |

From CC1=NC1=N.SCC12CN1C2

| product | barrier (eV) | reaction energy (eV) |
|---|---|---|
| CC1(SCC23CN2C3)NC1=N | 1.46 ± 0.03 | -1.22 ± 0.03 |
| CC(=C=N)NSCC12CN1C2 | 1.99 ± 0.03 | -0.82 ± 0.03 |